Isomers by computed energy, kcal/mol (electronic energies, gas phase; best shapes found; from a machine-learned potential, ±0.6 kcal/mol)

C=C1CN=C(Cl)S1 < C=C1C=NC(Cl)S1 < ClC1N=CC=CS1 < ClC1=N[C@H]2C[C@H]2S1 < C=C/C=N\C(=S)Cl < Cl[C@]12C[C@H](C=N1)S2 < S=C(Cl)N=C1CC1
0.0, 0.9, 1.6, 7.5, 15.2, 24.9, 35.8

---

CC/C(CC=N)=N/C < C/C=C(\CC=N)NC < C=C[C@]1(NC)C[C@@H]1N
0.0, 1.5, 20.4

---

COCOC(=O)/C=C\C(F)F < COCOC(=O)C1CC1(F)F < COCO/C(O)=C/C=C(F)F
0.0, 10.5, 23.2

---

C=CC(=O)CCO[SiH3] < O=C1CCOCC1[SiH3] < OC1=C([SiH3])COCC1 < C=C([SiH3])C(=O)CCO < C=CC(=O)C([SiH3])CO < C=COCC([SiH3])C=O < O=CCCOCC=[SiH2]
0.0, 10.7, 17.7, 17.9, 20.1, 32.9, 56.0